[R]C1NC1C: computed barriers for 6 substituents R (electronic energies, gas phase; closed-shell steps only; lowest routes found; ±1.9 kJ/mol)

R = carboxy: C[C@@H]1N[C@H]1C(=O)O → C/C=N/CC(=O)O

| R | barrier relative to R = H (kJ/mol) | reaction energy (kJ/mol) |
|---|---|---|
| H | 0 | -52 |
| ethyl | +8 | -46 |
| isopropenyl | +11 | -41 |
| trifluoromethyl | +23 | -46 |
| methoxy | +27 | -45 |
| carboxy | +28 | -32 |
(R = H: 280 kJ/mol)